Computed reactant, transition state and product (gas phase, electronic energies; machine-learned potential, ±0.03 eV)

CCSC#CC1(N)CC1 → C=C.NC1(C=C=S)CC1 (loss of ethylene)

Start (Å)
C -1.970 -2.291 0.867
C -1.094 -2.213 2.102
S -0.823 -0.517 2.698
C -0.188 0.204 1.319
C 0.263 0.765 0.341
C 0.764 1.453 -0.825
N -0.128 2.327 -1.548
C 1.780 0.727 -1.674
C 2.212 1.878 -0.817
H -2.941 -1.835 1.049
H -2.120 -3.331 0.582
H -1.498 -1.772 0.036
H -0.122 -2.673 1.935
H -1.562 -2.709 2.954
H -0.935 1.807 -1.869
H -0.472 3.049 -0.928
H 2.060 -0.269 -1.366
H 1.696 0.898 -2.735
H 2.780 1.662 0.074
H 2.423 2.813 -1.310

Saddle point (Å), 1.87 eV above the start
C -0.124 -1.896 1.307
C 0.540 -2.965 0.705
S 1.251 -2.380 -1.531
C 0.675 -0.897 -1.371
C 0.085 -0.029 -0.657
C -0.396 1.341 -0.465
N -1.818 1.564 -0.369
C 0.389 2.441 -1.126
C 0.448 2.271 0.367
H -1.202 -1.955 1.399
H 0.385 -1.359 2.096
H -0.091 -0.859 0.361
H -0.029 -3.784 0.289
H 1.564 -3.176 0.970
H -2.283 1.180 -1.182
H -2.193 1.089 0.442
H -0.196 3.263 -1.508
H 1.252 2.154 -1.705
H -0.089 2.985 0.970
H 1.356 1.870 0.791

Product (Å), +0.58 eV from the start
C -0.307 -2.868 2.268
C 0.332 -3.250 1.165
S 1.397 -1.575 -2.202
C 0.595 -0.699 -1.191
C -0.058 0.071 -0.355
C -0.334 1.517 -0.630
N -1.715 1.921 -0.713
C 0.610 2.281 -1.506
C 0.586 2.538 -0.021
H -1.345 -3.117 2.434
H 0.194 -2.300 3.040
H -0.427 -0.374 0.563
H -0.165 -3.820 0.392
H 1.371 -3.002 0.999
H -2.187 1.400 -1.441
H -2.195 1.721 0.157
H 0.164 3.028 -2.144
H 1.463 1.760 -1.913
H 0.127 3.453 0.321
H 1.418 2.173 0.562

Bond lengths, start to saddle to product (Å; atoms in order): C1–H12 1.09, 1.40, 3.02; C2–S3 1.82, 2.42, 3.91; C5–H12 3.10, 1.32, 1.08